[R]C1CN1 with hydroxyborane: calculated barriers against R (gas phase, electronic energies; relative to separate molecules; lowest routes found; ±0.6 kcal/mol)

R = difluoromethyl: BO.FC(F)C1CN1 → CNC(BO)C(F)F

R,barrier / kcal/mol,reaction energy / kcal/mol
4-methoxyphenyl,46.3,-32.1
methoxymethyl,46.6,-34.9
2-furyl,47.8,-37.4
ethynyl,48.9,-39.5
difluoromethyl,50.4,-35.5